[1,3] hydrogen shift, calculated (gas phase, no zero-point energy; closed-shell steps only)

(barrier, reaction energy; kcal/mol)
CN(C)C[SiH3] | C[NH+](C)C[SiH2-] | 49.9 ± 0.4 | 40.8 ± 0.4
COC1=C[C@@H](N)[C@@H]1C | COC1=CC([NH3+])[C-]1C | 68.9 ± 0.6 | 64.4 ± 0.6
NC(=O)C[SiH2]CO | N=C(O)C[SiH2]CO | 49.5 ± 0.5 | 13.8 ± 0.5
O=c1c[n+]([O-])[nH]s1 | [O-]c1c[n+](O)ns1 | 34.5 ± 0.5 | -2.2 ± 0.5
C[C@@H]1CS[C@H]1CO/C([SiH3])=C/N | C[C@@H]1CS[C@H]1CO[C@H]([SiH3])C=N | 60.6 ± 0.8 | 1.8 ± 0.8
C[SiH2]S(C)=O | [CH2-][S+](O)[SiH2]C | 46.1 ± 0.4 | 21.9 ± 0.4
O=CCOC#CCS | O/C=C/OC#CCS | 70.0 ± 0.6 | 9.5 ± 0.6
CC(=O)OC[SiH2]P(C)C | C=C(O)OC[SiH2]P(C)C | 75.0 ± 0.6 | 29.1 ± 0.6
C=C(C=S)C(=S)NCC | C=C(C=S)/C(S)=N\CC | 41.9 ± 0.6 | 15.9 ± 0.6
CC(=O)N[SiH2]C[Si](C)(C)C | C/C(O)=N\[SiH2]C[Si](C)(C)C | 45.2 ± 0.7 | 13.8 ± 0.7
CC(=O)C(Cl)OCO | C/C(O)=C(/Cl)OCO | 72.2 ± 0.6 | 11.6 ± 0.6
C[N+](C)=CC(CN)C(C)(C)C | CN(C)CC(C=[NH2+])C(C)(C)C | 40.3 ± 0.8 | 16.4 ± 0.8
CS(=O)(=O)C[SiH2]CF | CS(=O)(O)=C[SiH2]CF | 59.4 ± 0.6 | 35.3 ± 0.6
CC1=C(N)O[SiH2][SiH]1N | CC1=C([NH-])[OH+][SiH2][SiH]1N | 59.7 ± 0.6 | 51.7 ± 0.6
C[SiH2]S(C)=O | C[SiH-][S+](C)O | 36.7 ± 0.3 | 23.4 ± 0.3
CC(C)=CC(C)C=O | CC(C)=C/C(C)=C/O | 73.6 ± 0.3 | 5.8 ± 0.3
CCOC(=O)CSCC | CCO/C(O)=C\SCC | 71.9 ± 0.6 | 26.2 ± 0.6
OCC1=C(F)CCC(=S)C1 | OCC1=C(F)CCC(S)=C1 | 56.3 ± 0.7 | 0.9 ± 0.7
CC#C[SiH2]CS(C)(=O)=O | CC#C[SiH2]C=S(C)(=O)O | 58.8 ± 0.6 | 37.8 ± 0.6
C[SiH2]N | [CH2-][SiH2][NH3+] | 66.0 ± 0.2 | 54.8 ± 0.2
CC=C=C1CCCOC1=S | C=C/C=C1/CCCOC1=S | 67.2 ± 0.7 | -12.5 ± 0.7
CC(=O)NC[SiH2]CCO | C=C(O)NC[SiH2]CCO | 70.9 ± 0.6 | 30.1 ± 0.6
CSCNC(N)=O | CSC/N=C(\N)O | 48.3 ± 0.5 | 13.8 ± 0.5
CS(=O)(=O)C[SiH2]CO | C=S(=O)(O)C[SiH2]CO | 67.3 ± 0.6 | 47.5 ± 0.6
CC1=C(N)O[SiH2][SiH]1N | CC1=C(N)O[SiH-][SiH]1[NH3+] | 56.6 ± 0.6 | 40.9 ± 0.6